Calculated reactions (gas phase, no zero-point energy; closed-shell steps only; from a machine-learned potential)

Start: N#CC(F)(ON=C=O)C(=O)F
- O=NC(=O)N=C=C(F)C(=O)F: barrier 211 ± 4 kJ/mol
- N#CC1(F)ON(C(=O)F)C1=O: barrier 213 ± 3 kJ/mol
- N#C/C(F)=C(/F)OC(=O)N=O: barrier 233 ± 3 kJ/mol
- N#COC#N.O=C(F)C(=O)F: barrier 288 ± 9 kJ/mol
- O=C=NC1=NOC1(F)C(=O)F: barrier 326 ± 3 kJ/mol